Substituent effects on [R]C(CO)CC(=C)C (loss of formaldehyde), calculated (gas phase, electronic energies; closed-shell steps only; lowest routes found; from a machine-learned potential)

R = trimethylsilyl: C=C(C)CC(CO)[Si](C)(C)C → C=C(C)CC[Si](C)(C)C.C=O

barrier, kJ/mol
C=C(C)CC(N)CO → C=C(C)CCN.C=O: 433 ± 2
C=C(C)CC(CO)c1ccc(F)cc1 → C=C(C)CCc1ccc(F)cc1.C=O: 390 ± 4
C=C(C)CCCO → C=C(C)CC.C=O: 392 ± 1
C=C(C)CC(CO)[Si](C)(C)C → C=C(C)CC[Si](C)(C)C.C=O: 370 ± 3
C=C(C)CC(CO)c1ccco1 → C=C(C)CCc1ccco1.C=O: 391 ± 2